Lowest calculated barriers found (electronic energies, gas phase; relative to separate molecules; products in contact)

# C=C/C=C(\C)C(F)C(C)=O

| product | reaction energy (kcal/mol) | barrier (kcal/mol) |
|---|---|---|
| C=C(/C=C\C)C(F)C(C)=O | 3.7 ± 0.7 | 40.9 ± 0.7 |
| CC(=O)[C@@H](F)[C@]1(C)C=CC1 | 10.5 ± 0.7 | 50.1 ± 0.7 |
| C=C(C1CC1)C(F)C(C)=O | 11.1 ± 0.7 | 73.5 ± 2.1 |
| C/C=C\C(C)=C(\F)C(C)=O | 0.9 ± 0.7 | 75.1 ± 0.7 |
| C=C[C@@H]1C[C@@H]1[C@H](F)C(C)=O | 11.2 ± 0.7 | 76.8 ± 0.7 |
| C=C=C[C@@]1(C)[C@@H](F)[C@]1(C)O | 38.2 ± 0.7 | 86.3 ± 0.7 |

* * *

# C=C(Cl)CC=O.N=C(N)CCO

| product | reaction energy (kcal/mol) | barrier (kcal/mol) |
|---|---|---|
| C=C(Cl)/C=C/[O-].NC(=[NH2+])CCO | 27.9 ± 0.8 | 28.1 ± 0.8 |
| N=C(CCO)NCC(Cl)CC=O | -17.4 ± 0.8 | 41.1 ± 0.8 |
| CC(Cl)(CC=O)NC(=N)CCO | -20.0 ± 0.8 | 43.1 ± 0.8 |